Isomers, calculated energies in eV (electronic energies, gas phase; best shapes found)

N#Cc1ccc(CCC(=O)[O-])cc1 < N#Cc1ccc([CH-]CC(=O)O)cc1 < N#Cc1ccc(C/C=C(\[O-])O)cc1 < N#C/[C-]=C/C=C1\C=COC(=O)CC1
0.00, 0.65 ± 0.04, 0.90 ± 0.04, 3.23 ± 0.04

O=C([O-])CCc1cccs1 < O=C1CC/C(=C\C=C/[S-])O1 < [O-]/C(O)=C\Cc1cccs1 < O=C(O)C[CH-]c1cccs1 < O=C1CCC2=C[CH-]C(O1)S2
0.00, 0.79 ± 0.03, 0.99 ± 0.03, 1.05 ± 0.03, 2.57 ± 0.03

CC(C(=O)[O-])c1ccco1 < C/C(=C(\[O-])O)c1ccco1 < CC(C(=O)O)c1c[c-]co1 < C[C@@H]1C(=O)O[C@@H]2[CH-]C=C1O2 < [CH-]=COC1=COC(=O)C1C
0.00, 0.52 ± 0.02, 1.96 ± 0.02, 2.54 ± 0.02, 3.25 ± 0.02

CCN1C(=O)[C@@H](C)P[C@@H]1C < CC/N=C(\O)C(C)P1CC1 < CCN1CC=P[C@@H](C)[C@H]1O < C=CPC(C)/C(O)=N/CC < C/C=C(/O)N(CC)CC=P
0.00, 1.26 ± 0.03, 1.35 ± 0.03, 1.48 ± 0.03, 2.35 ± 0.03

C[C@H]1C(=S)OC[C@H]1/C=C\O < C[C@@H]1[C@@H]2C=CO[C@@]1(S)OC2 < C[C@H]1C(=S)OC=C[C@@H]1CO < CCC1C=COC(=S)OC1 < C=CC1(S)OCC=CCO1
0.00, 0.03 ± 0.03, 0.15 ± 0.03, 0.46 ± 0.03, 1.06 ± 0.03

CC1CCN(C)CC1=O < C=NCCC(C)C(C)=O < C=NCCC(C)C(=C)O < C=C1ON(C)CCC1C
0.00, 0.41 ± 0.03, 0.83 ± 0.03, 1.95 ± 0.03

C/C=N/NC=O < C/C=N/N=C/O < C=CNNC=O < C/C=[NH+]/N=C\[O-]
0.00, 0.32 ± 0.02, 0.51 ± 0.02, 0.52 ± 0.02

O=C=C/C=C/Br < C=CC(Br)=C=O < O=C=C=CCBr < O=C=C1CC1Br
0.00, 0.20 ± 0.02, 0.65 ± 0.02, 0.83 ± 0.02

CC1CSCC1=C=N < C=C(C=N)/C(C)=C\S < C=C(C=N)C(C)C=S < C[C@@]1(C=N)C[C@@H]1C=S < CC(C=S)C1=CNC1
0.00, 0.28 ± 0.02, 0.29 ± 0.02, 0.51 ± 0.02, 1.21 ± 0.02

CC(Cl)COC=O < O[C@@H]1C[C@H](Cl)CO1 < O=CCC(Cl)CO
0.00, 0.30 ± 0.02, 0.55 ± 0.02